Calculated reactions, lowest barriers found (gas phase, electronic energies; from a machine-learned potential, ±0.5 kcal/mol)

reaction, reaction energy, barrier (kcal/mol)
C#C[SiH](O)/N=C/S -> C#C[SiH](O)NC=S | -14.3 | 27.7
C#C[SiH](O)/N=C/S -> C#C[Si-](O)/[NH+]=C/S | 36.8 | 73.7